Loss of methanethiol: 6 computed examples (gas phase, no zero-point energy; products apart; closed-shell steps only; machine-learned potential, ±3 kJ/mol)

(reaction energy; kJ/mol)
C=C(F)SC(NC)SC>>C=C(F)S/C=N/C.CS  68
CCC1=C(F)C1SC>>C/C=C1C=C/1F.CS  128
CSC1CCCC1>>C1=CCCC1.CS  91
C=CC[C@@H]1CC[C@@H](SC)C1>>C=CCC1CC=CC1.CS  91
CS[C@@H]1CC[C@@H](N)C1>>CS.NC1CC=CC1  94
CS[C@@H]1CC[C@H](OC(F)(F)F)C1>>CS.FC(F)(F)OC1CC=CC1  91